Easiest computed reactions found for CC/C=C/C(C)=O, by partner (electronic energies, gas phase; relative to separate molecules; ±0.6 kcal/mol)

| partner | products | barrier (kcal/mol) | reaction energy (kcal/mol) |
|---|---|---|---|
| formonitrile oxide | CC[C@H]1ON=C[C@@H]1C(C)=O | 10 | -44 |
| isoprene | CC[C@H]1CC=C(C)C[C@@H]1C(C)=O | 18 | -40 |
| furan | CC[C@H]1[C@H](C(C)=O)[C@@H]2C=C[C@H]1O2 | 19 | -10 |
| hydrazoic acid | CC[C@H]1NN=N[C@@H]1C(C)=O | 20 | -23 |
| 1,3-butadiene | C=C[C@H]1COC(C)=C[C@H]1CC | 28 | -22 |
| hydrogen cyanide | CCC(C#N)/C=C(/C)O | 29 | -18 |
| phosphine | CCC(P)/C=C(/C)O | 33 | -12 |
| hydroxylamine | CC/C=C/C(C)(O)ON | 36 | -7 |
| methyl vinyl ether | C/C=C/[C@H](C(C)=O)[C@H](C)OC | 37 | -20 |
| N,N-dimethylvinylamine | C/C=C\C(CCN(C)C)C(C)=O | 44 | -16 |
| methylamine | CCC(/C=C(/C)O)CN | 52 | -17 |